Computed reactions, easiest found (electronic energies, gas phase; from a machine-learned potential)

NC1=N[C@H]2C[C@@]2(O)S1

| product | barrier (kcal/mol) | reaction energy (kcal/mol) |
|---|---|---|
| C=C(O)/C=N\C(N)=S | 36.7 ± 0.6 | -4.1 ± 0.6 |
| N[C-]1N=CCC(O)=[S+]1 | 44.0 ± 2.1 | 31.2 ± 0.6 |
| NC1N=CC=C(O)S1 | 49.1 ± 0.6 | -2.6 ± 0.6 |
| N=C1N[C@H]2C[C@@]2(O)S1 | 51.8 ± 0.6 | 4.2 ± 0.6 |
| CC1N=C(N)SC1=O | 58.0 ± 2.1 | -31.2 ± 0.6 |